Computed barriers and reaction energies (gas phase, no zero-point energy; reactants and products apart; closed-shell steps only; machine-learned potential)

O=C(COC(F)(F)F)[CH:2]=[CH2:1].[PH3:3]>>O=C(COC(F)(F)F)[CH2:2][CH2:1][PH2:3]
broken P3–H4; formed C1–P3, C2–H4
ΔE -26 ± 1 kcal/mol   barrier 45 ± 1 kcal/mol

C=C[C:1](COC(F)(F)F)=[O:2].[PH3:3]>>C=C[C:1](COC(F)(F)F)([OH:2])[PH2:3]
broken P3–H4; formed C1–P3, O2–H4
ΔE -12 ± 1 kcal/mol   barrier 46 ± 1 kcal/mol

C=C[C:1](COC(F)(F)F)=[O:2].[PH3:3]>>C=C[CH:1](COC(F)(F)F)[O:2][PH2:3]
broken P3–H4; formed C1–H4, O2–P3
ΔE -15 ± 1 kcal/mol   barrier 65 ± 1 kcal/mol

C=C[C:1](=O)[CH2:2]OC(F)(F)F.[PH3:3]>>C=C[C:1](=O)[PH2:3].FC(F)(F)O[CH3:2]
broken C1–C2, P3–H4; formed C1–P3, C2–H4
ΔE 0 ± 1 kcal/mol   barrier 81 ± 1 kcal/mol

CC(=O)/[CH:1]=C/c1scc[cH:2]1.CN(C)[CH:4]=[CH2:3]>>CC(=O)[C@@H:1]1C=C2SC=C[C@@H:2]2[C@@H:4](N(C)C)[CH2:3]1
formed C1–C3, C2–C4
ΔE -14 ± 1 kcal/mol   barrier 25 ± 1 kcal/mol

C=C(O[CH2:1][Cl:2])[C:3](C)=[O:4]>>C=C1O[CH2:1][O:4][C:3]1(C)[Cl:2]
broken C1–Cl2; formed C1–O4, Cl2–C3
ΔE -5 ± 1 kcal/mol   barrier 48 ± 1 kcal/mol

CC(C(OCCl)=[CH2:1])=[O:2]>>CC1=C(OCCl)[CH2:1][O:2]1
formed C1–O2
ΔE 31 ± 1 kcal/mol   barrier 59 ± 1 kcal/mol

C=C(OCCl)C([CH3:1])=[O:2]>>C=C(OCCl)C(=[CH2:1])[OH:2]
broken C1–H3; formed O2–H3
ΔE 11 ± 1 kcal/mol   barrier 69 ± 1 kcal/mol

C=[C:1](C(C)=O)[O:2][CH2:3][Cl:4]>>C=[C:1](C(C)=O)[Cl:4].[O:2]=[CH2:3]
broken C1–O2, C3–Cl4; formed C1–Cl4
ΔE 14 ± 1 kcal/mol   barrier 71 ± 1 kcal/mol

C=C(O[CH2:1][Cl:2])C(=O)[CH3:3]>>C=C1O[CH2:1][CH2:3]C1=O.[ClH:2]
broken C1–Cl2, C3–H4; formed C1–C3, Cl2–H4
ΔE -1 ± 1 kcal/mol   barrier 72 ± 1 kcal/mol

C=[C:1](C(C)=[O:4])[O:2][CH2:3]Cl>>C=[C:1]=C(C)[OH:4].Cl[CH:3]=[O:2]
broken C1–O2, C3–H5; formed O4–H5
ΔE 27 ± 1 kcal/mol   barrier 73 ± 1 kcal/mol

C[C:1](CN)([NH2:2])[N:3]=C=[CH:4]S>>C[C:1](CN)=[NH:2].S[CH2:4]C#[N:3]
broken C1–N3, N2–H5; formed C4–H5
ΔE -4 ± 1 kcal/mol   barrier 18 ± 1 kcal/mol

NC[C:2](N)([CH3:1])[N:3]=C=[CH:4]S>>NC[C:2](N)=[CH2:1].S[CH2:4]C#[N:3]
broken C1–H5, C2–N3; formed C4–H5
ΔE -1 ± 1 kcal/mol   barrier 25 ± 1 kcal/mol

C[C:1](N)([CH2:2]N)[N:3]=C=CS>>C/[C:1](N)=[CH:2]/N.SC=C=[NH:3]
broken C1–N3, C2–H4; formed N3–H4
ΔE 21 ± 1 kcal/mol   barrier 37 ± 1 kcal/mol

CC(CN)(N=C=[CH:2]S)[NH2:1]>>CC(CN)(N=C=[C-:2]S)[NH3+:1]
broken C2–H3; formed N1–H3
ΔE 38 ± 1 kcal/mol   barrier 43 ± 1 kcal/mol

CC(N)(CN)N=[C:1]=C[SH:2]>>CC(N)(CN)/N=[CH:1]/C=[S:2]
broken S2–H3; formed C1–H3
ΔE -8 ± 1 kcal/mol   barrier 58 ± 2 kcal/mol

CB1CCS/[C:1]1=N/[O:2][CH:3](C)[CH3:4]>>CB1CCS[CH:1]1N=[O:2].C[CH:3]=[CH2:4]
broken O2–C3, C4–H5; formed C1–H5
ΔE 38 ± 1 kcal/mol   barrier 61 ± 1 kcal/mol

CB1CCS/C1=N/[O:1][CH:2](C)[CH3:3]>>CB1CCS/C1=N/[OH:1].C[CH:2]=[CH2:3]
broken O1–C2, C3–H4; formed O1–H4
ΔE 21 ± 1 kcal/mol   barrier 70 ± 1 kcal/mol

C=CC(=O)CN[C:1](C)=[O:2].[SH2:3]>>C=CC(=O)CN[C:1](C)([OH:2])[SH:3]
broken S3–H4; formed C1–S3, O2–H4
ΔE 9 ± 1 kcal/mol   barrier 34 ± 1 kcal/mol

CC(=O)NCC(C=[CH2:1])=[O:2].[SH2:3]>>CC(=O)NC/C(=C/[CH3:1])[O:2][SH:3]
broken S3–H4; formed C1–H4, O2–S3
ΔE 13 ± 1 kcal/mol   barrier 47 ± 2 kcal/mol

CC/[CH:1]=C/C(C)=[O:2].N#[CH:3]>>CC[CH:1](/C=C(/C)[OH:2])[C:3]#N
broken C3–H4; formed C1–C3, O2–H4
ΔE -18 ± 1 kcal/mol   barrier 29 ± 1 kcal/mol

CC(=O)/[CH:1]=C/[CH2:2]C.[CH:3]#[N:4]>>CC(=O)[CH:1](/C=[CH:2]/C)[CH:3]=[NH:4]
broken C2–H5; formed C1–C3, H5–N4
ΔE -7 ± 1 kcal/mol   barrier 36 ± 1 kcal/mol

CC/C=C/C(=[O:1])[CH3:2].[CH:3]#[N:4]>>CC/C=C/C([O:1][CH:3]=[NH:4])=[CH2:2]
broken C2–H5; formed O1–C3, H5–N4
ΔE 4 ± 1 kcal/mol   barrier 39 ± 1 kcal/mol

CC(=O)/[CH:1]=C/[CH2:2]C.[CH:3]#[N:4]>>CC(=O)[CH:1](/C=[CH:2]/C)[N:4]=[CH2:3]
broken C2–H5; formed C1–N4, H5–C3
ΔE 1 ± 1 kcal/mol   barrier 43 ± 1 kcal/mol

C#C/[CH:1]=C/C(C)=[O:2].c1c[cH:3][cH:4][nH]1>>C#C[C@H:1]1C=C(C)[O:2][C@H:3]2C=CN[C@@H:4]12
formed C1–C4, O2–C3
ΔE 1 ± 1 kcal/mol   barrier 24 ± 1 kcal/mol

CC(=O)/[CH:1]=C/C#[CH:2].c1c[cH:3]c[nH]1>>CC(=O)[CH:1](C=C=[CH2:2])[c:3]1cc[nH]c1
broken C3–H4; formed C1–C3, C2–H4
ΔE -22 ± 1 kcal/mol   barrier 56 ± 1 kcal/mol